Easiest reactions found, calculated (electronic energies, gas phase; reactants and products apart; closed-shell steps only)

OC1=C2COCC1CN2

| product | barrier (kcal/mol) | reaction energy (kcal/mol) | kind |
|---|---|---|---|
| C=C1NCC=C1O.C=O | 18.2 ± 0.6 | -23.7 ± 0.6 | retro-[4+2] cycloaddition |
| O=C1[C@H]2CN[C@@H]1COC2 | 37.7 ± 0.6 | -49.7 ± 0.6 | [1,3] hydrogen shift |
| OC1=C2[CH-]OCC1C[NH2+]2 | 61.7 ± 0.7 | 50.7 ± 0.7 | hydrogen shift |
| O[C@H]1C2=NC[C@H]1COC2 | 70.5 ± 2.1 | -14.4 ± 0.6 | [1,3] hydrogen shift |

* * *

C=C(CC(C)Br)C(C)=O

| product | barrier (kcal/mol) | reaction energy (kcal/mol) | kind |
|---|---|---|---|
| Br.C=C(/C=C\C)C(C)=O | 57.2 ± 0.7 | 23.3 ± 0.7 | loss of hydrogen bromide |
| C=C(CCCBr)C(C)=O | 71.0 ± 0.7 | 3.8 ± 0.6 |  |
| C=C1C[C@H](Br)C[C@@]1(C)O | 86.6 ± 0.6 | 0.6 ± 0.6 |  |

* * *

FC#CC1=NCOC1

| product | barrier (kcal/mol) | reaction energy (kcal/mol) | kind |
|---|---|---|---|
| FC#Cc1cocn1.[H][H] | 55.2 ± 0.6 | 13.9 ± 0.6 | loss of hydrogen |
| C=NC(C#CF)C=O | 64.5 ± 0.6 | 11.6 ± 0.6 |  |
| C=NC1(C#CF)CO1 | 78.3 ± 2.1 | 28.8 ± 0.6 | [1,3] shift of a group |
| FC=C=C1COC=N1 | 79.3 ± 0.6 | -21.8 ± 0.6 | [1,5] hydrogen shift |

* * *

C=C(C)C(=C)C.C=CSC(N)=S

| product | barrier (kcal/mol) | reaction energy (kcal/mol) | kind |
|---|---|---|---|
| C=CSC1(N)CC(C)=C(C)CS1 | 30.7 ± 0.9 | -19.4 ± 0.8 | [4+2] cycloaddition |

* * *

FC1(S)CNC1.N#CC1=C(N)N1

| product | barrier (kcal/mol) | reaction energy (kcal/mol) | kind |
|---|---|---|---|
| FC1(S)CNC1.N#CC1N=C1N | 1.3 ± 0.8 | -34.5 ± 0.8 |  |

* * *

CC(=O)N=S.CNC1NCS1

| product | barrier (kcal/mol) | reaction energy (kcal/mol) | kind |
|---|---|---|---|
| CN([C@H]1NCS1)[C@@](C)(O)N=S | 35.4 ± 2.1 | -7.0 ± 2.1 | addition |
| CN[C@H]1SCN1[C@](C)(O)N=S | 41.1 ± 2.1 | -10.1 ± 2.1 | addition |